Calculated start, saddle point and product (gas phase, no zero-point energy; from a machine-learned potential, ±3 kJ/mol)

C#CC(N)=C=CC → C=CC1=C(N)C1=C

Reactant (Å):
C -0.28 -3.21 0.13
C -0.48 -2.06 -0.17
C -0.71 -0.71 -0.59
N -1.40 -0.57 -1.82
C -0.34 0.30 0.17
C -0.01 1.30 0.95
C 1.34 1.96 0.95
H -0.11 -4.22 0.42
H -1.08 -1.24 -2.51
H -1.33 0.37 -2.18
H -0.75 1.68 1.65
H 2.01 1.49 0.23
H 1.26 3.02 0.72
H 1.80 1.88 1.94

Transition state (Å), 196 kJ/mol above it:
C 0.58 -1.52 0.69
C -0.32 -1.31 -0.19
C -0.95 -0.28 -0.97
N -1.55 -0.52 -2.20
C -0.74 0.82 -0.28
C -0.19 1.33 0.85
C 1.18 1.09 1.12
H 1.01 -2.38 1.17
H -1.16 -1.31 -2.68
H -1.60 0.29 -2.78
H -0.83 1.66 1.65
H 1.87 1.04 0.30
H 1.59 1.43 2.06
H 1.02 -0.36 1.16

Product (Å), at -11 kJ/mol:
C 1.02 -2.01 0.22
C 0.21 -0.99 -0.08
C -0.92 -0.46 -0.76
N -1.98 -0.73 -1.55
C -0.21 0.38 -0.01
C 0.04 1.69 0.52
C 1.08 1.94 1.33
H 0.84 -3.00 -0.17
H -1.96 -1.58 -2.08
H -2.47 0.04 -1.97
H -0.64 2.48 0.24
H 1.76 1.15 1.61
H 1.26 2.93 1.72
H 1.87 -1.86 0.87

Changing bonds at start, saddle and product (Å; atoms numbered as listed): C7–H14 1.09, 1.46, 3.91; C1–H14 5.79, 1.33, 1.08; C2–C5 2.39, 2.18, 1.44


C=C(S)C(/C=N/C)=C/N → C=C(S)/C(C=N)=C/NC ([1,5] hydrogen shift)

Reactant (Å):
C 2.32 -1.85 0.68
C 1.45 -0.89 1.02
S 1.28 -0.50 2.75
C 0.60 -0.18 0.06
C -0.81 0.02 0.34
N -1.63 0.60 -0.46
C -3.00 0.71 -0.02
C 1.18 0.28 -1.09
N 0.52 0.89 -2.09
H 3.00 -2.28 1.41
H 2.34 -2.23 -0.33
H 1.05 0.81 2.58
H -1.16 -0.35 1.31
H -3.65 0.19 -0.72
H -3.16 0.31 0.98
H -3.29 1.76 -0.02
H 2.24 0.15 -1.23
H 1.03 1.33 -2.83
H -0.47 1.07 -1.95

Transition state (Å), 36 kJ/mol above it:
C 2.44 -1.79 0.71
C 1.48 -0.92 1.06
S 1.22 -0.66 2.80
C 0.61 -0.22 0.11
C -0.75 0.03 0.38
N -1.53 0.61 -0.50
C -2.92 0.86 -0.19
C 1.13 0.21 -1.12
N 0.35 0.79 -2.02
H 3.13 -2.19 1.43
H 2.53 -2.11 -0.32
H 0.97 0.66 2.73
H -1.16 -0.27 1.35
H -3.56 0.35 -0.91
H -3.17 0.51 0.81
H -3.13 1.92 -0.25
H 2.19 0.08 -1.32
H 0.81 1.12 -2.85
H -0.81 0.86 -1.51

Product (Å), at 4 kJ/mol:
C 2.49 -1.71 0.68
C 1.47 -0.90 1.02
S 1.14 -0.73 2.76
C 0.61 -0.21 0.06
C -0.71 0.06 0.36
N -1.59 0.63 -0.47
C -2.95 0.90 -0.10
C 1.16 0.16 -1.22
N 0.47 0.69 -2.17
H 3.15 -2.12 1.43
H 2.65 -1.99 -0.35
H 0.89 0.59 2.74
H -1.09 -0.22 1.34
H -3.64 0.40 -0.78
H -3.13 0.54 0.91
H -3.17 1.97 -0.13
H 2.24 -0.00 -1.33
H 1.06 0.90 -2.97
H -1.22 0.87 -1.39

Bond lengths, start to saddle to product (Å; atoms in order): N9–H19 1.01, 1.27, 1.87; N6–H19 1.94, 1.27, 1.02